Loss of formaldehyde, calculated (gas phase, no zero-point energy; products apart; closed-shell steps only; ±0.6 kcal/mol)

barrier, reaction energy in kcal/mol
C=C=C=CC(C)(CO)OC | C=C=C/C=C(\C)CO.C=O | 50 | 2
O=C=C(S)N(O)CO | C=O.O=C/C(S)=N\O | 49 | 6
CCC(F)(Cl)CCO | C=O.CCC(C)(F)Cl | 96 | 18
C=C/C(=N/O)C(=C)OC | C=C=C(C=C)NO.C=O | 71 | 40
CON(C=O)/C(CS)=C(\C)S | C=O.CC(S)/C(CS)=N\C=O | 35 | -17
OCN1C=CC=CC1 | C1=CCNC=C1.C=O | 47 | 20
CC(OCO)S[SiH3] | C=O.CC(O)S[SiH3] | 51 | 18
COCNC=O | C=O.CNC=O | 80 | 13
COCNC=O | C=O.COC=N | 86 | 29
CON1C=CC=CC1 | C1=CCN=CC1.C=O | 29 | -22